Calculated reaction energies (electronic energies, gas phase; reactants and products apart; closed-shell steps only; ±0.5 kcal/mol)

**CC1([SiH2]F)CC1**
→ CC/C(C)=[SiH]/F: ΔE = 20.1 kcal/mol
→ C=CC(C)[SiH2]F: ΔE = -3.8 kcal/mol
→ C/C=C(/C)[SiH2]F: ΔE = -5.7 kcal/mol
→ C=C(CC)[SiH2]F: ΔE = -4.7 kcal/mol
→ C[C@@]12C[C@@H]1[SiH2]2.F: ΔE = 75.8 kcal/mol

**CC(C)C(C)C(=N)CCCl**
→ C=CC(=N)C(C)C(C)C.Cl: ΔE = 17.2 kcal/mol
→ CC(C)C(C)/C(N)=C\CCl: ΔE = 2.4 kcal/mol
→ CC(C)[C@@H](C)C(=N)[C@@H](C)Cl: ΔE = -1.4 kcal/mol
→ CC(C)C1CCCC1=N.Cl: ΔE = 0.8 kcal/mol
→ C=CC(C)C.N=CCCCl: ΔE = 27.2 kcal/mol
→ C[C@@H]1[C@H](C)CN[C@@H]1CCCl: ΔE = -1.9 kcal/mol
→ CC(C)C(C)C#N.CCCl: ΔE = 3.0 kcal/mol

**C=C(CF)NC=O**
→ C=C(CF)/N=C/O: ΔE = 10.8 kcal/mol
→ C/C(CF)=N/C=O: ΔE = 6.2 kcal/mol
→ C=C=CF.N=CO: ΔE = 48.8 kcal/mol
→ C/C(CF)=N\C=O: ΔE = 6.1 kcal/mol
→ OC1C/C(=C\F)N1: ΔE = 27.9 kcal/mol

**C[C@@]12OCO[C@@](N)(CO1)O2**
→ C=O.CC(=O)OCC(N)=O: ΔE = 0.2 kcal/mol
→ CC1(OCO)OCC(=N)O1: ΔE = 6.6 kcal/mol
→ C=C1OCOC(N)(CO)O1: ΔE = 23.7 kcal/mol

**CC/C=C(\S)Br**
→ Br.CCC=C=S: ΔE = 18.2 kcal/mol
→ CCCC(=S)Br: ΔE = -6.0 kcal/mol
→ C.C=CC(=S)Br: ΔE = 13.8 kcal/mol

**CB(N)NS.OC#CNCF**
→ CB(N)N(S)C(O)[C]NCF: ΔE = -12.7 kcal/mol
→ C.NB(NS)OC#CNCF: ΔE = -29.9 kcal/mol